Computed reactions, easiest found (gas phase, no zero-point energy; relative to separate molecules)

product, barrier, reaction energy (kcal/mol)

Cc1ccoc1C.FC1=C(Cl)S1
CC1=C[C@@H]2O[C@@]1(C)[C@]1(Cl)S[C@]21F	3.2 ± 0.9	-47.4 ± 0.8  ([4+2] cycloaddition)
CC1=C(C)[C@@H]2[C@H](O1)[C@@]2(Cl)C(F)=S	7.5 ± 2.2	-54.2 ± 0.9
C=C1C=CO[C@@]1(C)[C@]1(Cl)S[C@H]1F	15.8 ± 0.8	-53.3 ± 0.8  (addition)